Lowest calculated barriers found (gas phase, no zero-point energy; products apart; closed-shell steps only; from a machine-learned potential)

{
 "reactant": "O=C([SiH3])C(=O)c1cccs1",
 "reactions_kcal_mol": [
  {
   "product": "[O-]C(=[SiH2])/C(O)=C1\\C=CC=[S+]1",
   "reaction_energy": 32.4,
   "barrier": 49.0,
   "error": 2.1,
   "type": "[1,4] hydrogen shift"
  },
  {
   "product": "[O-]C(=[SiH2])/C(O)=C1/C=CC=[S+]1",
   "reaction_energy": 32.8,
   "barrier": 49.6,
   "error": 2.1,
   "type": "[1,4] hydrogen shift"
  },
  {
   "product": "O=CC1(c2cccs2)O[SiH2]1",
   "reaction_energy": -1.7,
   "barrier": 52.8,
   "error": 0.7
  },
  {
   "product": "O=C(C(O)=[SiH2])c1cccs1",
   "reaction_energy": 17.6,
   "barrier": 64.5,
   "error": 0.7,
   "type": "[1,3] hydrogen shift"
  },
  {
   "product": "O=C=[SiH2].O=Cc1cccs1",
   "reaction_energy": 27.4,
   "barrier": 74.1,
   "error": 0.7
  }
 ]
}

{
 "reactant": "O=CC(=O)[SiH3]",
 "reactions_kcal_mol": [
  {
   "product": "[C-]#[O+].[CH]O[SiH3]",
   "reaction_energy": 33.4,
   "barrier": 43.8,
   "error": 0.4,
   "type": "loss of carbon monoxide"
  },
  {
   "product": "O=C[SiH3].[C-]#[O+]",
   "reaction_energy": 2.6,
   "barrier": 48.4,
   "error": 0.4,
   "type": "loss of carbon monoxide"
  },
  {
   "product": "O[C][SiH3].[C-]#[O+]",
   "reaction_energy": 59.6,
   "barrier": 60.4,
   "error": 0.4,
   "type": "loss of carbon monoxide"
  },
  {
   "product": "O=CC(O)=[SiH2]",
   "reaction_energy": 19.9,
   "barrier": 63.8,
   "error": 0.4,
   "type": "[1,3] hydrogen shift"
  },
  {
   "product": "O=C1CO[SiH2]1",
   "reaction_energy": -21.4,
   "barrier": 65.7,
   "error": 0.3
  }
 ]
}

{
 "reactant": "C#CCC(=O)C(=O)C1CCC1",
 "reactions_kcal_mol": [
  {
   "product": "C#C/C=C1/OC1(O)C1CCC1",
   "reaction_energy": 30.1,
   "barrier": 50.3,
   "error": 0.5
  },
  {
   "product": "O=C(c1ccco1)C1CCC1",
   "reaction_energy": -35.8,
   "barrier": 56.9,
   "error": 0.5
  },
  {
   "product": "C#CCC(=O)/C(O)=C/CC=C",
   "reaction_energy": -1.1,
   "barrier": 57.7,
   "error": 2.0
  },
  {
   "product": "O=C(C1CCC1)C1C=C=CO1",
   "reaction_energy": 38.7,
   "barrier": 64.3,
   "error": 0.5
  },
  {
   "product": "C#C/C=C(\\O)C(=O)C1CCC1",
   "reaction_energy": -2.2,
   "barrier": 69.8,
   "error": 0.4,
   "type": "[1,3] hydrogen shift"
  }
 ]
}

{
 "reactant": "O=CC(=O)Cc1ccccc1",
 "reactions_kcal_mol": [
  {
   "product": "C=O.O=C=Cc1ccccc1",
   "reaction_energy": 28.2,
   "barrier": 80.1,
   "error": 0.5,
   "type": "loss of formaldehyde"
  },
  {
   "product": "O=C1CC2=C[C@@H]3C=C[C@H]2O[C@H]13",
   "reaction_energy": 71.8,
   "barrier": 80.2,
   "error": 0.5
  }
 ]
}